Isomers, calculated energies in eV (gas phase, no zero-point energy; best shapes found; from a machine-learned potential, ±0.03 eV)

CC[C@@]1(O)CCC[C@H](N)C1=O  0.00
CCC(=O)CCCC(N)C=O  0.70
CCCC(O)(CC)C(=O)C=N  0.97
C/C=C(\O)CCCC(N)C=O  1.13